Substituent effects on [R]c1cc(CF)n[nH]1 ([1,5] hydrogen shift), calculated (electronic energies, gas phase; closed-shell steps only; lowest routes found; ±0.6 kcal/mol)

R = silyl: FCc1cc([SiH3])[nH]n1 → FCC1=CC([SiH3])N=N1

R,barrier / kcal/mol,reaction energy / kcal/mol
fluoromethyl,55,+27
silyl,53,+24
H,55,+27
carboxy,60,+34
mercapto,57,+30